Lowest calculated barriers found (gas phase, electronic energies; reactants and products apart)

product, barrier, reaction energy (kcal/mol)

From C[C@@H]1O[C@@]2(N)C[C@@H]1S2
C=C(N)OC(C)C=S	24.3 ± 0.7	+10.2 ± 0.6
C[C@@H]1OC(=N)C[C@@H]1S	24.4 ± 0.7	-17.5 ± 0.6
C[C@H](O)[C@@H]1C=C(N)S1	48.2 ± 0.6	+3.6 ± 0.6
C=CC(C)OC(N)=S	50.6 ± 0.6	-10.8 ± 0.6
C[C@H](O)[C@@H]1CC(=N)S1	54.9 ± 0.6	-6.0 ± 0.6


From O=NC(=O)CO.OCOC#CBr
O=NC(O)(CO)OCOC#CBr	38.1 ± 2.2	-14.2 ± 2.2  (addition)


From F[B-](F)(F)[O+]1CC1c1ccc(Cl)cc1
FB(F)OCC(F)c1ccc(Cl)cc1	22.4 ± 1.1	-9.8 ± 1.0
CC(=O)c1ccc(Cl)cc1.FB(F)F	54.4 ± 1.1	-17.8 ± 1.0